Reactions found by calculation (gas phase, electronic energies; machine-learned potential, ±0.02 eV)

CO[C:1]#C/N=C(/C)[NH2:2]>>CO[CH:1]=C=NC(C)=[NH:2]
broken N2–H3; formed C1–H3
ΔE = -0.18 eV; barrier 1.59 eV

COC#C/[N:1]=C(\N)[CH3:2]>>COC#C[NH:1]C(N)=[CH2:2]
broken C2–H3; formed N1–H3
ΔE = +0.68 eV; barrier 2.88 eV